Calculated relative energies of isomers, kJ/mol (electronic energies, gas phase; best shapes found; ±2 kJ/mol)

C=C([SiH3])[N+]1=C(F)S[BH2-]C1OC < C=C([SiH3])/N=C(\F)SBCOC < CO[C@H]1[BH2-]S[C@@]2(F)CC([SiH3])=[N+]12
0, 10, 89

NC1CC(=O)NC1=O < NC(=O)C1CC(=O)N1 < NC1CC(O)=NC1=O < CC(N)C(=O)N=C=O < NC1CC(=O)N=C1O < NCCC(=O)N=C=O < CC(=O)NC(=O)C=N < NC1=C(O)NC(=O)C1 < NC1C=C(O)NC1=O < NC(=O)C(N)C=C=O < O=C1C[C@H]2N[C@@]2(O)N1 ≈ C=C(O)NC(=O)C=N < NC(=O)CC(N)=C=O < [NH3+]C1C=C([O-])NC1=O < O=C1N[C@]2(O)C[C@H]1N2
0, 64, 66, 70, 72, 75, 76, 91, 109, 129, 146, 146, 150, 178, 188

CC(=C/O)/C(F)=N\N < C/C(=C/O)C(F)N=N < C[C@]1(C=O)[C@H](F)N1N
0, 55, 94

O=C1CC(O)C(=O)N1 < CC(=O)NC(=O)C=O < O=C1N=C(O)CC1O ≈ CC(O)C(=O)N=C=O < O=C=NC(=O)CCO < O=C1CC(O)C(O)=N1 < O=C1NC(O)=CC1O < O=C1CC(O)=C(O)N1 < NC(=O)C(O)C=C=O < C=C(O)NC(=O)C=O < O=C1C[C@H]2O[C@@]2(O)N1 < O=CCC(=O)N[C]O
0, 56, 65, 65, 71, 74, 105, 110, 123, 126, 132, 225

C=CC(C)(C)N[SiH3] < C=NC(C)(C)C[SiH3] < CC1(C)NCC1[SiH3]
0, 56, 82

O=C1[C@H](O)[C@H]2CO[C@]1(Br)C2 < O=CC(=O)C1(Br)CCCO1 < OC1=C(O)[C@@]2(Br)C[C@@H]1CO2 < O[C@@]12O[C@@H]1[C@H]1CO[C@]2(Br)C1
0, 8, 42, 78